[1,3] hydrogen shift, calculated barrier (gas phase, no zero-point energy; closed-shell steps only; machine-learned potential, ±0.7 kcal/mol)

(barrier; kcal/mol)
CC1=C(O)CCC(=O)C1C → CC1=C(O)CC=C(O)C1C: 68.9
PCC/C=C\S → PCCCC=S: 63.4
COC(Br)(N=O)C(C)=O → C=C(O)C(Br)(N=O)OC: 73.0
CCC(Cl)=C=C(S)CC(C)C → CC/C(Cl)=C/C(=S)CC(C)C: 41.6
COC(N)=C=NC(F)CF → COC(=N)/C=N\C(F)CF: 47.3
C[BH2-][S+]=C=NCC(=O)OC → CBS/C=N/CC(=O)OC: 11.2